Computed reactions, easiest found (gas phase, no zero-point energy; products apart; machine-learned potential, ±2 kJ/mol)

From CN1CSC2(CC2)OC1Cl
  C=[N+](C)C([O-])Cl.S=C1CC1   barrier 216 kJ/mol; ΔE 228 kJ/mol  (retro-[4+2] cycloaddition)
  C/N=C/OC1(SCCl)CC1   barrier 300 kJ/mol; ΔE 29 kJ/mol
  C/C=C1/OC(Cl)N(C)CS1   barrier 304 kJ/mol; ΔE -39 kJ/mol
  C=C[C@@H]1O[C@@H](Cl)N(C)CS1   barrier 328 kJ/mol; ΔE -27 kJ/mol
  CN(CS)C(Cl)OC1=CC1   barrier 351 kJ/mol; ΔE 188 kJ/mol
  C[NH+]1CSC2(CC2)O[C-]1Cl   barrier 364 kJ/mol; ΔE 239 kJ/mol  ([1,2] hydrogen shift)

---

From NC1CN1C(=O)Cl
  NC1CN=C(Cl)O1   barrier 70 kJ/mol; ΔE -52 kJ/mol  ([1,3] shift of a group)
  N/C=C/N=C(\O)Cl   barrier 124 kJ/mol; ΔE 5 kJ/mol
  NC1COC(Cl)=N1   barrier 205 kJ/mol; ΔE -37 kJ/mol  ([1,3] shift of a group)
  NC(CCl)N=C=O   barrier 233 kJ/mol; ΔE -96 kJ/mol
  O[C@@]1(Cl)N[C@@H]2CN21   barrier 266 kJ/mol; ΔE 122 kJ/mol

---

From C=C(S)PC(Br)CC
  C=C([S-])[PH2+]C(Br)CC   barrier 156 kJ/mol; ΔE 89 kJ/mol  ([1,3] hydrogen shift)
  Br.C=C(S)/P=C/CC   barrier 198 kJ/mol; ΔE 76 kJ/mol  (loss of hydrogen bromide)
  Br.C=C(S)/P=C\CC   barrier 200 kJ/mol; ΔE 85 kJ/mol  (loss of hydrogen bromide)
  Br.C=C(S)P/C=C/C   barrier 220 kJ/mol; ΔE 79 kJ/mol  (loss of hydrogen bromide)
  CCC(Br)PC(C)=S   barrier 227 kJ/mol; ΔE -17 kJ/mol  ([1,3] hydrogen shift)
  CCC(Br)/P=C(/C)S   barrier 230 kJ/mol; ΔE -17 kJ/mol  ([1,3] hydrogen shift)
  C=C=PC(Br)CC.S   barrier 285 kJ/mol; ΔE 124 kJ/mol  (loss of hydrogen sulfide)